Computed reactions, easiest found (gas phase, no zero-point energy; reactants and products apart; machine-learned potential, ±4 kJ/mol)

CC(=O)NCC(=O)OC(C)=O.CN
* CC(=O)O.CNC(=O)CNC(C)=O, activation energy 26 kJ/mol, reaction energy -85 kJ/mol